Dissociation, calculated barrier (electronic energies, gas phase; closed-shell steps only)

barrier in kcal/mol
OCC1(Br)N=COC1=S → OCC1=NC=[O+]C1=S.[Br-]: 38.0 ± 2.1
CN=C=C(C)SNN → CN=C=C(C)[S-].N=[NH2+]: 37.2 ± 2.1
CC1=CP(Br)NCN1 → CC1=[NH+]CNP=C1.[Br-]: 23.2 ± 0.6
O=C1ONC1(F)Br → O=C1O[NH+]=C1F.[Br-]: 62.5 ± 2.1
COO/C(F)=C/SN → C[O-].N/[S+]=C/C(=O)F: 2.2 ± 0.6
CON1C=C=C(C(C)N)CN1 → CC(N)C1=C=CN=[NH+]C1.C[O-]: 24.7 ± 2.2